Calculated reactions (electronic energies, gas phase; machine-learned potential, ±0.3 kcal/mol)

Start: N=C(N)O

| product | barrier (kcal/mol) | kind |
|---|---|---|
| NC(N)=O | 32.5 | [1,3] hydrogen shift |
| N.N=C=O | 41.8 | loss of ammonia |
| N=C=N.O | 63.1 | loss of water |
| N#CN.O | 70.6 | loss of water |
| N.N#CO | 70.7 | loss of ammonia |